Partners for CC(=O)O/C=C\CCl: lowest computed barriers found (electronic energies, gas phase; reactants and products apart; closed-shell steps only; from a machine-learned potential, ±0.8 kcal/mol)

- boron trifluoride → C/C=[O+]/[B-](F)(F)F.O=C/C=C\Cl (barrier 61 kcal/mol, reaction energy 18 kcal/mol)
- methanethiol → CSC(C)(O)O/C=C\CCl (barrier 40 kcal/mol, reaction energy 3 kcal/mol)
- nitric acid → CC(=O)O[C@H]1ON(O)O[C@H]1CCl (barrier 30 kcal/mol, reaction energy -12 kcal/mol)
- methylenetrimethylphosphorane → CC(=O)OC(/C=C\Cl)P(C)(C)(C)C (barrier 22 kcal/mol, reaction energy 1 kcal/mol)
- nitrone → CC(=O)O[C@H]1CN(C)O[C@H]1CCl (barrier 11 kcal/mol, reaction energy -32 kcal/mol)
- water → CC(=O)O.O/C=C\CCl (barrier 42 kcal/mol, reaction energy -1 kcal/mol)